Calculated reactions, lowest barriers found (gas phase, electronic energies; relative to separate molecules)

reactant: O=C1C=CC(=O)C(F)=C1.c1ccncc1
product: O=C1C=C[C@@]2(C=C1F)O[C@@H]1C=C[C@H]2N=C1
reaction energy: 22 ± 1 kcal/mol
barrier: 38 ± 1 kcal/mol

reactant: O=C1C=CC(=O)C(F)=C1.c1ccncc1
product: O=C1C(F)=CC(=O)[C@@H]2[C@H]1C1C=CN2C=C1
reaction energy: 21 ± 1 kcal/mol
barrier: 42 ± 1 kcal/mol

reactant: O=C1C=CC(=O)C(F)=C1.c1ccncc1
product: O=C1C=CC(=O)C(C2C=CCC=N2)=C1F
reaction energy: 8 ± 1 kcal/mol
barrier: 60 ± 1 kcal/mol


reactant: O=C1C=CC(=O)C=C1.c1cc[nH]c1
product: O=C1C=CC(=O)[C@H]2[C@@H]1[C@H]1C=C[C@@H]2N1
reaction energy: -1 ± 1 kcal/mol
barrier: 19 ± 1 kcal/mol

reactant: O=C1C=CC(=O)C=C1.c1cc[nH]c1
product: O=C1C=CC2=C[C@@H]1[C@@H]1C=CN[C@@H]1O2
reaction energy: 55 ± 1 kcal/mol
barrier: 62 ± 1 kcal/mol

reactant: O=C1C=CC(=O)C=C1.c1cc[nH]c1
product: O=C1C=CC(=O)C(c2cc[nH]c2)C1
reaction energy: -21 ± 1 kcal/mol
barrier: 63 ± 2 kcal/mol

reactant: O=C1C=CC(=O)C=C1.c1cc[nH]c1
product: O=C1C=CC(O)=CC1c1cc[nH]c1
reaction energy: -12 ± 1 kcal/mol
barrier: 78 ± 1 kcal/mol


reactant: O=C1C=CC(=O)C(C(F)(F)F)=C1.c1cc[nH]c1
product: O=C1C=CC(=O)[C@]2(C(F)(F)F)[C@@H]3C=C[C@@H](N3)[C@H]12
reaction energy: -3 ± 1 kcal/mol
barrier: 15 ± 1 kcal/mol

reactant: O=C1C=CC(=O)C(C(F)(F)F)=C1.c1cc[nH]c1
product: O=C1C=CC(=O)[C@@]([C@@H]2C=CN=C2)(C(F)(F)F)C1
reaction energy: -4 ± 1 kcal/mol
barrier: 48 ± 1 kcal/mol


reactant: CC(C)C1=CC(=O)C=CC1=O.c1cc[nH]c1
product: CC(C)[C@@]12C(=O)C=CC(=O)[C@@H]1[C@H]1C=C[C@@H]2N1
reaction energy: 1 ± 1 kcal/mol
barrier: 23 ± 1 kcal/mol


reactant: N#CC1=CC(=O)C=CC1=O.c1cc[nH]c1
product: O=C1C=CC(=O)[C@@H]2C1=C=N[C@H]1NC=C[C@@H]21
reaction energy: 29 ± 1 kcal/mol
barrier: 33 ± 1 kcal/mol

reactant: N#CC1=CC(=O)C=CC1=O.c1cc[nH]c1
product: N#CC1=CC(=O)[C@@H]2[C@H]3NC=C[C@H]3[C@@H]2C1=O
reaction energy: 5 ± 1 kcal/mol
barrier: 44 ± 2 kcal/mol

reactant: N#CC1=CC(=O)C=CC1=O.c1cc[nH]c1
product: N#CC1=CC(=O)C[C@@H]([C@H]2C=CN=C2)C1=O
reaction energy: -3 ± 1 kcal/mol
barrier: 47 ± 1 kcal/mol

reactant: N#CC1=CC(=O)C=CC1=O.c1cc[nH]c1
product: N#CC1=CC2=C[C@@H](C1=O)[C@@H]1C=CN[C@@H]1O2
reaction energy: 53 ± 1 kcal/mol
barrier: 58 ± 1 kcal/mol


reactant: O=CC1=CC(=O)C=CC1=O.[SiH4]
product: O=C1C=CC(=O)/C(=C/O[SiH3])C1
reaction energy: -44 ± 1 kcal/mol
barrier: 25 ± 1 kcal/mol

reactant: O=CC1=CC(=O)C=CC1=O.[SiH4]
product: O=C1C=CC(=O)C([SiH3])/C1=C\O
reaction energy: -26 ± 1 kcal/mol
barrier: 35 ± 1 kcal/mol

reactant: O=CC1=CC(=O)C=CC1=O.[SiH4]
product: O=CC1=C(O[SiH3])C=CC(=O)C1
reaction energy: -43 ± 1 kcal/mol
barrier: 56 ± 1 kcal/mol

reactant: O=CC1=CC(=O)C=CC1=O.[SiH4]
product: O=CC1=CC(O[SiH3])=CCC1=O
reaction energy: -42 ± 1 kcal/mol
barrier: 62 ± 1 kcal/mol

reactant: O=CC1=CC(=O)C=CC1=O.[SiH4]
product: O=CC1=CC(=O)CC=C1O[SiH3]
reaction energy: -39 ± 1 kcal/mol
barrier: 63 ± 1 kcal/mol

reactant: O=CC1=CC(=O)C=CC1=O.[SiH4]
product: O=CC1C=C(O[SiH3])C=CC1=O
reaction energy: -39 ± 1 kcal/mol
barrier: 64 ± 1 kcal/mol